Computed reactions and their energies (electronic energies, gas phase; reactants and products apart; closed-shell steps only; machine-learned potential)

# CC[SiH](C)CN

| product | reaction energy (kJ/mol) | kind |
|---|---|---|
| CC[Si-](C)C[NH3+] | 237 ± 2 | [1,3] hydrogen shift |
| CC[Si]1(C)CN1.[H][H] | 133 ± 2 | loss of hydrogen |
| CCC[SiH](C)N | -106 ± 2 |  |
| CC[SiH](N)CC | -94 ± 2 |  |
| C.CC[SiH]1CN1 | 112 ± 2 | loss of methane |
| CC.C[SiH]1CN1 | 112 ± 2 | loss of ethane |
| C=C.C[SiH2]CN | 139 ± 2 | loss of ethylene |
| CC[Si](C)(C)N | -152 ± 2 |  |

# C=C(CN)OC#N

| product | reaction energy (kJ/mol) | kind |
|---|---|---|
| C#CCN.N=C=O | 23 ± 2 | loss of isocyanic acid |
| C=C=CN.N=C=O | 12 ± 2 | loss of isocyanic acid |
| C=C1CNC(=N)O1 | -111 ± 2 |  |
| CC1(OC#N)CN1 | 27 ± 2 |  |
| C=COC#N.C=N | 104 ± 2 |  |

# BrC[C@]1(Br)CO[C@H]1Br

| product | reaction energy (kJ/mol) | kind |
|---|---|---|
| BrCC1(CBr)OC1Br | -4 ± 2 |  |
| C=C(Br)CBr.O=CBr | 4 ± 2 | retro-[2+2] cycloaddition |
| Br.BrCC1=COC1Br | 102 ± 2 | loss of hydrogen bromide |
| Br.Br/C=C1\COC1Br | 89 ± 2 | loss of hydrogen bromide |
| O=CC(Br)(CBr)CBr | -85 ± 2 |  |
| BrC1OCCC1(Br)Br | -70 ± 2 |  |

# OCC(Cl)SO

| product | reaction energy (kJ/mol) | kind |
|---|---|---|
| Cl.O=S=CCO | 60 ± 2 | loss of hydrogen chloride |
| Cl.O/C=C/SO | 61 ± 2 | loss of hydrogen chloride |
| OCC(O)SCl | -20 ± 2 |  |
| Cl.O=CCSO | 35 ± 2 | loss of hydrogen chloride |
| O.OCC(=S)Cl | 0 ± 2 | loss of water |
| C=C(Cl)SO.O | 57 ± 2 | loss of water |
| OSCC(O)Cl | -11 ± 2 |  |

# CC/C(=N/NC)C(=O)O

| product | reaction energy (kJ/mol) | kind |
|---|---|---|
| CCC1=NN(C)C1(O)O | 124 ± 3 |  |
| CC/C(N=N)=C(\O)OC | 147 ± 3 | [1,5] shift of a group |
| C=C.CNN=C=C(O)O | 330 ± 3 | loss of ethylene |

# CC/C=C/CCl.C[C@H]1O[C@@H]1N=S

| product | reaction energy (kJ/mol) | kind |
|---|---|---|
| CC[C@H](CCCl)S/N=C1/O[C@@H]1C | -157 ± 9 | addition |
| CC[C@H]1O[C@H](N=S)[C@@H](C)[C@@H]1CCl | -200 ± 9 |  |

# CON([SiH3])C#CC1=C(C)C1C

| product | reaction energy (kJ/mol) | kind |
|---|---|---|
| C=O.CC1=C(C=C=N[SiH3])C1C | -174 ± 3 | loss of formaldehyde |
| CC1=C(C#CN=[SiH2])C1C.CO | -31 ± 3 | loss of methanol |
| C=CC(C)=C=C=CN([SiH3])OC | -114 ± 3 |  |
| CON([SiH3])C=C=C1C(C)=C1C | -1 ± 3 | [1,5] hydrogen shift |

# C=C(C)C(N)F.C=CP(C)Cl

| product | reaction energy (kJ/mol) | kind |
|---|---|---|
| C=C(CCCP(C)Cl)C(N)F | -98 ± 3 | addition |
| C=C(C[C@H](C)P(C)Cl)[C@H](N)F | -102 ± 3 | addition |
| C/C(CC(C)P(C)Cl)=C(\N)F | -98 ± 3 | addition |